Substituent effects on [R]C=C=C with boron trifluoride, computed (gas phase, electronic energies; relative to separate molecules; lowest routes found; from a machine-learned potential, ±3 kJ/mol)

R = chloromethyl: C=C=CCCl.FB(F)F → C=C(F)C(CCl)B(F)F

R,barrier / kJ/mol,reaction energy / kJ/mol
H,133,15
hydroxymethyl,140,22
oxiranyl,139,28
trifluoromethyl,146,29
chloromethyl,134,26
methoxy,170,43